Loss of bromide, calculated barrier (gas phase, electronic energies; closed-shell steps only; machine-learned potential, ±0.7 kcal/mol)

(barrier; kcal/mol)
COC([O-])(OC)C(C)Br → COC(=O)C(C)OC.[Br-]: 10.2
C[C@H]1CN(C)C[C@@H]1Br → CC1=CC[NH+](C)C1.[Br-]: 52.4
CN(C)N1CC1Br → C[N+]1(C)C2CN21.[Br-]: 54.7
CN(C)N1CC1Br → C[NH+](C)N1C=C1.[Br-]: 59.6